Computed reactions, easiest found (gas phase, electronic energies; products apart; from a machine-learned potential)

**OCN(S)C1=NC1**

| product | reaction energy (eV) | barrier (eV) |
|---|---|---|
| C=O.S/N=C1\CN1 | 0.97 ± 0.02 | 1.44 ± 0.02 |
| C/N=C1\SN1CO | -0.35 ± 0.02 | 2.14 ± 0.02 |
| C=O.SNC1=NC1 | 0.89 ± 0.02 | 2.57 ± 0.02 |
| OCN(S)C1=CN1 | 1.63 ± 0.02 | 2.59 ± 0.02 |
| [CH2-][N+]#CN(S)CO | 0.44 ± 0.02 | 2.87 ± 0.09 |


**N#CC(=O)N1CC1**

| product | reaction energy (eV) | barrier (eV) |
|---|---|---|
| N#CC1=NCCO1 | -0.69 ± 0.02 | 1.83 ± 0.02 |
| C=C/N=C(\O)C#N | -0.31 ± 0.02 | 2.41 ± 0.02 |
| C=C.N#CN=C=O | 0.05 ± 0.02 | 2.95 ± 0.02 |
| C1=NC1.N=C=C=O | 3.46 ± 0.02 | 3.60 ± 0.02 |
| N#CCCN=C=O | -1.46 ± 0.02 | 3.70 ± 0.02 |